Substituent effects on [R]CN=C=N with phosphine (addition), computed (gas phase, no zero-point energy; relative to separate molecules; closed-shell steps only; lowest routes found; ±0.5 kcal/mol)

R = trifluoromethoxy: N=C=NCOC(F)(F)F.P → N=CN(P)COC(F)(F)F

barrier, kcal/mol
CN=C=N.P → CN(P)C=N: 55.5
CCN=C=N.P → CCN(P)C=N: 55.6
C#CCN=C=N.P → C#CCN(P)C=N: 55.7
C=CCN=C=N.P → C=CCN(P)C=N: 55.9
N=C=NCF.P → N=CN(P)CF: 56.0
N=C=NCOC(F)(F)F.P → N=CN(P)COC(F)(F)F: 56.3
C#CCCN=C=N.P → C#CCCN(P)C=N: 56.4
COCN=C=N.P → COCN(P)C=N: 56.7
CC(=O)OCN=C=N.P → CC(=O)OCN(P)C=N: 57.4
N=C=NCCO.P → N=CN(P)CCO: 57.5
N=C=NCO.P → N=CN(P)CO: 57.7